Lowest calculated barriers found (gas phase, no zero-point energy; closed-shell steps only; ±0.6 kcal/mol)

C=NC/C(F)=C/C#C[SiH3]
  C=NCC(F)C=C=C=[SiH2]   reaction energy 26 kcal/mol; barrier 63 kcal/mol  ([1,5] hydrogen shift)
  C=NC/C(F)=C/C=C=[SiH2]   reaction energy 21 kcal/mol; barrier 65 kcal/mol  ([1,3] hydrogen shift)
  C=N/C=C(\F)CC#C[SiH3]   reaction energy 0 kcal/mol; barrier 76 kcal/mol  ([1,3] hydrogen shift)
  C=N/C=C(/F)CC#C[SiH3]   reaction energy -1 kcal/mol; barrier 85 kcal/mol  ([1,3] hydrogen shift)
  C=NCC(F)=C=C=C[SiH3]   reaction energy 17 kcal/mol; barrier 95 kcal/mol